Easiest reactions found, calculated (gas phase, electronic energies; products apart; machine-learned potential)

reactant: CCCOC(Cl)N=O
product: CCC=O.O/N=C/Cl
barrier: 44 ± 1 kcal/mol
reaction energy: -7 ± 1 kcal/mol

reactant: CCCOC(Cl)N=O
product: CCCO/C(Cl)=[NH+]\[O-]
barrier: 53 ± 1 kcal/mol
reaction energy: -2 ± 1 kcal/mol

reactant: CCCOC(Cl)N=O
product: C=CC.O=NC(O)Cl
barrier: 63 ± 1 kcal/mol
reaction energy: 13 ± 1 kcal/mol

reactant: CCCOC(Cl)N=O
product: CCCO/C(Cl)=N/O
barrier: 69 ± 2 kcal/mol
reaction energy: -20 ± 1 kcal/mol

reactant: CCCOC(Cl)N=O
product: CCC(Cl)OCN=O
barrier: 96 ± 1 kcal/mol
reaction energy: -4 ± 1 kcal/mol